Loss of bromide, calculated (gas phase, electronic energies; relative to the pair in contact; products in contact; ±2 kJ/mol)

barrier, reaction energy in kJ/mol
C/N=C\Br.C[S-] → CS.[Br-].[C-]#[N+]C: 15, -99
C/N=C\Br.[CH2-]C#N → C#[N+][CH2-].CC#N.[Br-]: 45, -60
C=C[O-].C=NCBr → CC=O.[Br-].[CH]N=C: 74, -17
C/N=C\Br.[CH2-]C#N → C#N.CCC#N.[Br-]: 91, -303
C/N=C\Br.C[S-] → C#N.CSC.[Br-]: 102, -188